Computed reactions and their energies (gas phase, electronic energies; closed-shell steps only; ±0.7 kcal/mol)

reaction, reaction energy (kcal/mol)
CC(=O)C(=O)CS(C)(=O)=O>>CC1(O)OS(C)(=O)=CC1=O,25.0
CC(=O)C(=O)CS(C)(=O)=O>>C=S1(=O)CC(=O)C(C)(O)O1,41.9
CC(=O)C(=O)CS(C)(=O)=O>>C=S(C)(=O)OC(=O)C(C)=O,42.9
CC(=O)C(=O)CS(C)(=O)=O>>C=C(O)C(=O)CS(C)(=O)=O,5.0
CC(=O)C(=O)CS(C)(=O)=O>>CC(=O)C(=O)C=S(C)(=O)O,29.5
CC(=O)C(=O)CS(C)(=O)=O>>C=S(=O)(O)CC(=O)C(C)=O,45.8
CC(=O)C(=O)CS(C)(=O)=O>>CC(=O)/C(O)=C\S(C)(=O)=O,9.8
CC(=O)C(=O)Cc1ccc(C#N)cc1>>CC(=O)C(=O)/C=C1/C=CC(C#N)=CC1,24.8